Computed reactions and their energies (electronic energies, gas phase; reactants and products apart; from a machine-learned potential, ±0.6 kcal/mol)

**C[C@@H]([C@H](N)O)[C@](C)(F)Cl**
1. C[C@@H](C=O)[C@](C)(F)Cl.N; reaction energy +10.6 kcal/mol  (loss of ammonia)
2. C/C(F)=C(\C)C(N)O.Cl; reaction energy +19.2 kcal/mol  (loss of hydrogen chloride)
3. C=C(F)[C@@H](C)[C@H](N)O.Cl; reaction energy +19.5 kcal/mol  (loss of hydrogen chloride)
4. C[C@@H](C=N)[C@](C)(F)Cl.O; reaction energy +11.7 kcal/mol  (loss of water)
5. C/C(=C\N)C(C)(F)Cl.O; reaction energy +11.9 kcal/mol  (loss of water)
6. C/C(Cl)=C(/C)C(N)O.F; reaction energy +15.8 kcal/mol  (loss of hydrogen fluoride)
7. CC(C)(F)[C@H](Cl)[C@H](N)O; reaction energy -1.0 kcal/mol

---

**CC(=O)S[C@@H]1CCC[C@@H](C)O1**
1. CC(O)=S.CC1CCC=CO1; reaction energy +23.5 kcal/mol
2. C=CCCCC(O)SC(C)=O; reaction energy +14.0 kcal/mol
3. CC(=O)S/C=C\CCC(C)O; reaction energy +12.8 kcal/mol
4. CCCCCC(=O)SC(C)=O; reaction energy +2.2 kcal/mol
5. C=COC(CCC)SC(C)=O; reaction energy +21.5 kcal/mol

---

**CN/C(N)=N\C(C)C**
1. CNC(=N)NC(C)C; reaction energy -6.2 kcal/mol  ([1,3] hydrogen shift)

---

**CC1(S)C=CN1.CC1SC=NS1**
1. C[C@@H](S)S/N=C\N1C=C[C@]1(C)S; reaction energy -3.2 kcal/mol